Computed reactions, easiest found (electronic energies, gas phase; closed-shell steps only; from a machine-learned potential)

CCCC(=S)CC(C)=N
1. CCC/C(S)=C\C(C)=N; ΔE +2.4 ± 0.6 kcal/mol, barrier 56.2 ± 0.6 kcal/mol  ([1,3] hydrogen shift)
2. CC/C=C(\[S-])CC(C)=[NH2+]; ΔE +27.5 ± 0.6 kcal/mol, barrier 62.1 ± 2.1 kcal/mol  ([1,5] hydrogen shift)
3. CC/C=C(\S)CC(C)=N; ΔE +3.3 ± 0.6 kcal/mol, barrier 63.6 ± 0.6 kcal/mol  ([1,3] hydrogen shift)
4. C=C1CC(CCC)SN1; ΔE +5.3 ± 0.6 kcal/mol, barrier 64.3 ± 2.1 kcal/mol
5. C=C(N)CC(=S)CCC; ΔE +3.3 ± 0.6 kcal/mol, barrier 68.1 ± 0.6 kcal/mol  ([1,3] hydrogen shift)